Lowest calculated barriers found (electronic energies, gas phase; products apart; from a machine-learned potential)

# C=C(C)P(CN)C(=C)O
* C=C=O.CC(C)=PCN, energy change +89 ± 3 kJ/mol   barrier 179 ± 3 kJ/mol
* C=C(C)/P=C(/C)O.C=N, energy change +109 ± 3 kJ/mol   barrier 192 ± 3 kJ/mol
* C=C(O)P=C(C)C.C=N, energy change +113 ± 3 kJ/mol   barrier 200 ± 3 kJ/mol
* C[C@]12CC[C@@]1(O)P2CN, energy change +38 ± 3 kJ/mol   barrier 271 ± 9 kJ/mol
* C#CC.C/C(O)=P/CN, energy change +134 ± 3 kJ/mol   barrier 285 ± 3 kJ/mol
# C[C@@H]1[C@@H](C)C(=O)S[C@H]1N
* C[C@H]1[C@@H]([S-])[NH2+]C(=O)[C@@H]1C, energy change +142 ± 3 kJ/mol   barrier 149 ± 3 kJ/mol
* C[C@@H](C=N)[C@@H](C)C(O)=S, energy change +87 ± 3 kJ/mol   barrier 169 ± 3 kJ/mol
* C[C@@H](C=N)[C@@H](C)C(=O)S, energy change +81 ± 3 kJ/mol   barrier 199 ± 3 kJ/mol
* C[C@@H](C=O)[C@@H](C)C(N)=S, energy change +51 ± 3 kJ/mol   barrier 267 ± 3 kJ/mol
* CC1=C(O)S[C@@H](N)[C@@H]1C, energy change +78 ± 3 kJ/mol   barrier 332 ± 3 kJ/mol
* CCC(C)C(=O)SC=N, energy change +79 ± 3 kJ/mol   barrier 457 ± 3 kJ/mol
# NC1=C(N=C=O)CC=N1
* NC1=NCC=C1N=C=O, energy change -26 ± 3 kJ/mol   barrier 116 ± 3 kJ/mol
* NC1=NC=CC1N=C=O, energy change +2 ± 3 kJ/mol   barrier 150 ± 3 kJ/mol
* N=C1N=CC/C1=N/C=O, energy change +67 ± 3 kJ/mol   barrier 213 ± 3 kJ/mol
* N=C1N=CCC12NC2=O, energy change +133 ± 3 kJ/mol   barrier 218 ± 3 kJ/mol
* NC12N=CCC1=NC2=O, energy change +176 ± 3 kJ/mol   barrier 256 ± 3 kJ/mol
* NC1=NC=C/C1=N\C=O, energy change +48 ± 3 kJ/mol   barrier 287 ± 9 kJ/mol
* O=C1N=C2CC=NC2N1, energy change +1 ± 3 kJ/mol   barrier 298 ± 3 kJ/mol
* NC1=C=NC(=O)CC=N1, energy change +190 ± 3 kJ/mol   barrier 424 ± 3 kJ/mol